Computed reactions, easiest found (gas phase, no zero-point energy; products apart; ±0.5 kcal/mol)

product, barrier, reaction energy (kcal/mol)

**C=NCC(C)C=O**
C=NCO/C=C/C	48.8	+15.3  ([3,3] sigmatropic shift)
C=CC=O.C=NC	54.4	+24.0
CC1CN(C)C1=O	62.9	-16.6
C=NC.CC=C=O	64.6	+24.6
C[C@H]1C=NC[C@H]1O	66.4	-11.7
CC1C=NCOC1	67.6	-6.4
C=N/C=C/C.C=O	72.0	+27.1  (loss of formaldehyde)
C=NC/C(C)=C/O	73.4	+7.4  ([1,3] hydrogen shift)
C[C@H]1CN=C[C@H]1O	79.8	-10.4

* * *

**C=C(OC)C(=C=S)C(C)N**
C=C(OC)C1=C([S-])[NH2+]C1C	14.3	+10.6  (ring closure (ring of 4))
C=CC(=C=S)C(=C)OC.N	72.9	+16.7  (loss of ammonia)